Calculated reaction path (gas phase, electronic energies; from a machine-learned potential, ±0.6 kcal/mol)

CS/C(O)=C/C(=O)CC1CO1 → CSC(=O)/C=C(\O)CC1CO1 ([1,5] hydrogen shift)

Reactant (Å):
C 0.8 0.3 -1.9
C 0.4 0.0 -0.5
O 1.1 0.3 0.5
C -0.9 -0.6 -0.2
C -1.3 -0.9 1.1
O -0.5 -0.5 2.1
C 2.1 0.9 -2.0
C 2.3 2.3 -2.1
O 2.4 1.5 -3.3
S -2.8 -1.6 1.4
C -2.8 -1.7 3.2
H 0.7 -0.7 -2.4
H 0.0 0.9 -2.4
H -1.5 -0.9 -1.0
H 0.3 -0.1 1.7
H 3.0 0.3 -1.6
H 1.4 3.0 -2.1
H 3.2 2.8 -1.8
H -3.7 -2.1 3.5
H -2.7 -0.7 3.6
H -1.9 -2.3 3.6

Transition state (Å), 1.0 kcal/mol above it:
C 0.8 0.3 -1.9
C 0.3 -0.0 -0.5
O 1.0 0.3 0.5
C -0.9 -0.7 -0.3
C -1.3 -0.9 1.1
O -0.5 -0.5 2.0
C 2.1 0.9 -1.9
C 2.3 2.3 -2.0
O 2.5 1.5 -3.2
S -2.8 -1.6 1.4
C -2.7 -1.7 3.2
H 0.7 -0.7 -2.5
H 0.1 0.9 -2.4
H -1.6 -1.0 -1.1
H 0.4 -0.1 1.5
H 2.9 0.3 -1.5
H 1.4 3.0 -2.0
H 3.2 2.8 -1.6
H -3.7 -2.1 3.6
H -2.7 -0.6 3.6
H -1.9 -2.2 3.6

Product (Å), at -4.6 kcal/mol:
C 0.7 0.3 -1.9
C 0.3 -0.0 -0.5
O 1.1 0.4 0.5
C -0.9 -0.6 -0.2
C -1.2 -0.9 1.2
O -0.6 -0.5 2.2
C 2.1 0.9 -2.0
C 2.3 2.3 -2.1
O 2.4 1.5 -3.2
S -2.8 -1.7 1.4
C -2.8 -1.7 3.2
H 0.7 -0.7 -2.4
H 0.0 0.9 -2.3
H -1.5 -1.0 -1.0
H 0.7 0.2 1.3
H 2.9 0.3 -1.6
H 1.4 2.9 -2.0
H 3.2 2.7 -1.7
H -3.8 -2.2 3.5
H -2.8 -0.7 3.6
H -2.0 -2.3 3.6

Changing bonds at start, saddle and product (Å; atoms numbered as listed): O6–H15 1.01, 1.15, 1.68; O3–H15 1.56, 1.27, 0.99


C/C=C(\O)C(=O)C(=O)CC → CCC(=O)[C@@]1(O)C(=O)[C@@H]1C

Reactant (Å):
C 0.6 2.4 -2.5
C 0.3 1.5 -1.4
C -0.5 0.4 -1.5
O -1.0 0.0 -2.8
C -0.8 -0.6 -0.5
O -1.5 -1.6 -0.7
C -0.4 -0.4 1.0
O -0.5 0.7 1.5
C 0.1 -1.6 1.7
C 0.5 -1.3 3.1
H 0.2 3.4 -2.3
H 0.3 2.0 -3.4
H 1.7 2.6 -2.5
H 0.6 1.7 -0.4
H -1.5 -0.8 -2.6
H 1.0 -2.0 1.1
H -0.7 -2.4 1.6
H -0.4 -1.0 3.7
H 0.8 -2.2 3.6
H 1.2 -0.6 3.2

Transition state (Å), 36.3 kcal/mol above it:
C 0.9 1.9 -2.3
C -0.0 1.5 -1.2
C -1.2 0.8 -1.5
O -1.9 0.6 -2.5
C -0.8 -0.2 -0.6
O -0.7 -1.5 -1.1
C -0.5 -0.2 0.9
O -0.7 0.8 1.5
C 0.1 -1.4 1.5
C 0.5 -1.2 2.9
H 0.7 2.9 -2.6
H 0.7 1.3 -3.2
H 1.9 1.7 -2.1
H 0.2 1.9 -0.2
H -1.2 -1.4 -2.0
H 0.9 -1.7 0.9
H -0.7 -2.2 1.4
H -0.4 -0.9 3.5
H 0.9 -2.1 3.3
H 1.2 -0.4 3.0

Product (Å), at 29.6 kcal/mol:
C 0.9 1.7 -2.4
C 0.1 1.5 -1.2
C -1.2 0.9 -1.3
O -2.3 0.9 -1.8
C -0.2 0.1 -0.6
O 0.3 -1.0 -1.4
C -0.2 -0.0 0.9
O -0.3 1.0 1.6
C -0.0 -1.4 1.4
C -0.0 -1.4 2.9
H 0.7 2.7 -2.9
H 0.7 0.9 -3.2
H 2.0 1.7 -2.2
H 0.2 2.2 -0.4
H -0.5 -1.5 -1.7
H 0.9 -1.8 1.0
H -0.8 -2.0 1.0
H -1.0 -1.1 3.3
H 0.1 -2.4 3.3
H 0.7 -0.8 3.3

Bond lengths, start to saddle to product (Å; atoms in order): O4–H15 0.97, 2.24, 3.04; C2–C5 2.48, 1.98, 1.58; O6–H15 2.02, 0.97, 0.96


CP(C)CC(=O)/C=C/O → CP(C)CC(O)=C=CO ([1,3] hydrogen shift)

Reactant (Å):
C 0.1 -1.0 0.0
C -1.0 -0.7 1.1
O -0.7 -0.8 2.3
C -2.3 -0.2 0.7
C -2.6 0.1 -0.6
O -3.8 0.6 -1.0
P 0.9 0.6 -0.6
C 1.7 1.1 1.0
C 2.3 -0.2 -1.4
H 0.8 -1.6 0.5
H -0.3 -1.5 -0.8
H -3.0 -0.0 1.5
H -1.9 -0.0 -1.4
H -4.4 0.7 -0.2
H 2.3 0.3 1.4
H 2.4 1.9 0.8
H 1.0 1.5 1.7
H 2.0 -0.7 -2.3
H 3.1 0.6 -1.7
H 2.9 -0.9 -0.8

Transition state (Å), 63.5 kcal/mol above it:
C 0.1 -0.6 -0.0
C -1.1 -0.3 0.8
O -1.0 -0.0 2.0
C -2.5 -0.2 0.4
C -2.9 -0.5 -0.8
O -4.2 -0.4 -1.2
P 1.1 0.9 -0.3
C 2.0 1.0 1.3
C 2.4 0.1 -1.3
H 0.7 -1.4 0.5
H -0.2 -1.0 -1.0
H -2.2 0.1 1.9
H -2.3 -0.8 -1.7
H -4.7 -0.1 -0.4
H 2.5 0.1 1.5
H 2.7 1.8 1.2
H 1.3 1.2 2.1
H 2.0 -0.1 -2.3
H 3.2 0.9 -1.5
H 2.8 -0.8 -0.9

Product (Å), at 29.0 kcal/mol:
C 0.3 -0.6 -0.2
C -1.0 -0.7 0.5
O -0.9 -0.5 1.9
C -2.2 -1.0 -0.0
C -3.3 -1.3 -0.6
O -4.2 -0.4 -1.2
P 0.9 1.1 -0.3
C 1.8 1.2 1.4
C 2.4 0.8 -1.3
H 1.0 -1.3 0.3
H 0.1 -1.0 -1.2
H -1.7 -0.6 2.3
H -3.7 -2.3 -0.7
H -3.8 0.5 -1.1
H 2.4 0.4 1.5
H 2.3 2.2 1.4
H 1.0 1.3 2.2
H 2.1 0.6 -2.3
H 3.0 1.6 -1.3
H 3.0 -0.1 -0.9

Bond lengths, start to saddle to product (Å; atoms in order): C4–H12 1.08, 1.52, 2.39; O3–H12 2.54, 1.22, 0.96